Computed reactions, easiest found (gas phase, electronic energies)

**NC1CO/C(=N/CCl)C1=S**

| product | reaction energy (kcal/mol) | barrier (kcal/mol) |
|---|---|---|
| C=NC1=C(SCl)C(N)CO1 | 4.8 ± 0.7 | 25.2 ± 0.7 |
| NC1COC(/N=C\Cl)=C1S | 0.8 ± 0.7 | 30.6 ± 0.7 |
| NC1COC(/N=C/Cl)=C1S | -0.3 ± 0.7 | 31.2 ± 0.7 |
| N[C@@H]1CO[C@]2(/N=C\Cl)S[C@H]12 | 2.6 ± 0.7 | 50.5 ± 0.7 |
| N=CCOC(=C=S)NCCl | 32.8 ± 0.7 | 64.8 ± 0.7 |
| NC(C=O)C(S)=C=NCCl | 16.8 ± 0.7 | 76.8 ± 2.1 |